N#CCC1C=CCC1 with 10 partners: lowest calculated barriers found (electronic energies, gas phase; relative to separate molecules; closed-shell steps only; machine-learned potential)

barrier and reaction energy in kcal/mol
hydrogen bromide → N=C(Br)CC1C=CCC1   30.4 ± 0.6   -5.1 ± 0.6
phosphaethene → N#CCC1=CC(CP)CC1   21.9 ± 0.7   -25.4 ± 0.7
diazomethane → N#CC[C@H]1CC[C@@H]2N=NC[C@H]12   15.2 ± 0.8   -38.5 ± 0.8
trimethylphosphine → CP(C)C[C@H]1CC[C@@H](CC#N)C1   87.9 ± 0.9   -21.0 ± 0.8
phosphine → N#CC[C@H]1CC[C@@H](P)C1   45.2 ± 0.6   -22.6 ± 0.6
hydrogen cyanide → N#CC[C@H]1CC=C[C@@H]1C=N   37.0 ± 0.7   -10.7 ± 0.7
methanethiol → CS[C@H]1CC[C@H](CC#N)C1   58.5 ± 0.7   -22.1 ± 0.7
ammonia → N#CC[C@H]1CC[C@H](N)C1   55.5 ± 0.7   -14.4 ± 0.6
ozone → N#CC[C@H]1CC[C@@H]2OOO[C@H]12   0.1 ± 0.9   -58.9 ± 0.9
N,N-dimethylvinylamine → C[C@H](N(C)C)[C@]1(CC#N)C=CCC1   56.0 ± 2.2   -16.6 ± 0.9